Computed reactions and barriers (gas phase, electronic energies; reactants and products apart; closed-shell steps only; from a machine-learned potential)

reactant: CN(CC[C:2](C)=[CH2:1])[NH2:3]
product: CN1CC[C:2](C)([CH3:1])[NH:3]1
bonds: broken N3-H4; formed C1-H4, C2-N3
barrier: 2.51 ± 0.09 eV
reaction energy: -0.70 ± 0.02 eV

reactant: C=C(C)CC[N:1]([CH3:2])[NH2:3]
product: C=C(C)CC[N:1]=[CH2:2].[NH3:3]
bonds: broken N1-N3, C2-H4; formed N3-H4
barrier: 2.95 ± 0.09 eV
reaction energy: -0.39 ± 0.02 eV

reactant: C[C:2](CCN(N)[CH3:3])=[CH2:1]
product: C[C:2]1([CH3:1])CCN(N)[CH2:3]1
bonds: broken C3-H4; formed C1-H4, C2-C3
barrier: 3.96 ± 0.03 eV
reaction energy: -0.78 ± 0.02 eV

* * *

reactant: C1C2PN[CH:1]=[C:2]12.N1=C(C2=[N:3][NH:4]2)N1
product: C1[C@H]2PN[C@H:1]([N:3]3C(C4=NN4)=[N:4]3)[C@@H:2]12
bonds: broken N4-H5; formed C1-N3, C2-H5
barrier: 0.02 ± 0.04 eV
reaction energy: -2.50 ± 0.04 eV

reactant: C1=C2CC2[PH:1]N1.N1=C(C2=[N:2][NH:3]2)N1
product: C1=C2CC2[P:1]([NH:2]C(C2=NN2)=[NH:3])N1
bonds: broken P1-H4, N2-N3; formed P1-N2, H4-N2
barrier: 0.38 ± 0.04 eV
reaction energy: -4.20 ± 0.04 eV